Calculated reactions (gas phase, no zero-point energy; relative to separate molecules; ±0.5 kcal/mol)

# C=[N+]=[N-].CC(C)=O
1. CC1(C)CN=NO1; barrier 17.1 kcal/mol  ([3+2] cycloaddition)
2. CC1(C)N=NCO1; barrier 21.4 kcal/mol  ([3+2] cycloaddition)
3. C#[N+][N-]C(C)(C)O; barrier 38.4 kcal/mol  (addition)
4. CC(=O)C[N+](C)=[N-]; barrier 59.4 kcal/mol